Calculated barriers (gas phase, electronic energies; machine-learned potential, ±0.6 kcal/mol)

# N[C@H](O)[C@@]1(F)C[C@@H](O)C1
  N.O=C[C@@]1(F)C[C@@H](O)C1   barrier 43 kcal/mol  (loss of ammonia)
  N=C[C@@]1(F)C[C@@H](O)C1.O   barrier 60 kcal/mol  (loss of water)
  F.N[C@H](O)C1=C[C@@H](O)C1   barrier 67 kcal/mol  (loss of hydrogen fluoride)
  F.NC(O)=C1CC(O)C1   barrier 72 kcal/mol  (loss of hydrogen fluoride)
  N[C@H](O)[C@@]1(F)C=CC1.O   barrier 76 kcal/mol  (loss of water)
  C[C@@](F)(CC=O)[C@H](N)O   barrier 80 kcal/mol
  C[C@](F)(CC=O)[C@H](N)O   barrier 80 kcal/mol
  N=CO.O[C@@H]1C[C@@H](F)C1   barrier 104 kcal/mol